Lowest calculated barriers found (gas phase, electronic energies; relative to separate molecules; products in contact; closed-shell steps only; machine-learned potential)

Start: C/N=C/C(N)O.OC1NO1

| product | reaction energy (kcal/mol) | barrier (kcal/mol) | kind |
|---|---|---|---|
| C/N=C/C(=[NH2+])O.NC([O-])O | 0.1 ± 2.1 | 41.6 ± 2.1 |  |

Start: CCCCN(C)S

| product | reaction energy (kcal/mol) | barrier (kcal/mol) | kind |
|---|---|---|---|
| CCCC[NH+](C)[S-] | 6.7 ± 0.5 | 40.5 ± 0.5 | [1,2] hydrogen shift |